Calculated start, saddle point and product (electronic energies, gas phase; ±3 kJ/mol)

C=NC(CC)(CC)C(C)=O → C#N.CCC(CC)=C(C)O (loss of hydrogen cyanide)

Reactant (Å):
C -1.117 -1.762 -1.059
N -0.963 -0.967 -0.081
C 0.164 -0.014 -0.164
C -0.138 1.049 -1.224
C -1.369 1.900 -0.941
C 0.418 0.625 1.224
C -0.791 0.677 2.151
C 1.426 -0.790 -0.564
C 1.835 -1.949 0.322
O 2.076 -0.506 -1.544
H -1.954 -2.450 -1.038
H -0.462 -1.794 -1.935
H 0.746 1.681 -1.316
H -0.248 0.544 -2.184
H -1.235 2.522 -0.058
H -1.562 2.562 -1.783
H -2.251 1.281 -0.787
H 0.804 1.632 1.051
H 1.215 0.086 1.738
H -1.077 -0.321 2.473
H -1.658 1.118 1.666
H -0.551 1.271 3.032
H 2.739 -1.667 0.862
H 1.064 -2.224 1.036
H 2.082 -2.801 -0.308

Transition state (Å), 200 kJ/mol above it:
C -1.287 -1.705 -1.338
N -1.351 -1.044 -0.326
C 0.430 0.195 -0.150
C 0.012 1.194 -1.202
C -1.240 2.000 -0.871
C 0.493 0.701 1.273
C -0.726 0.410 2.147
C 1.166 -0.928 -0.516
C 1.794 -1.844 0.498
O 1.113 -1.347 -1.746
H -2.043 -2.313 -1.817
H -0.038 -1.653 -1.876
H 0.854 1.883 -1.321
H -0.104 0.687 -2.157
H -1.122 2.569 0.050
H -1.443 2.709 -1.672
H -2.106 1.353 -0.759
H 0.647 1.782 1.228
H 1.375 0.290 1.761
H -0.872 -0.660 2.273
H -1.638 0.810 1.710
H -0.584 0.860 3.129
H 2.630 -1.366 1.008
H 1.071 -2.146 1.257
H 2.161 -2.730 -0.014

Product (Å), at 19 kJ/mol:
C -2.439 -2.025 -2.933
N -2.274 -0.910 -3.175
C 0.603 0.301 -0.004
C -0.113 1.235 -0.947
C -1.387 1.840 -0.358
C 1.175 0.934 1.246
C 0.345 0.679 2.504
C 0.724 -1.015 -0.232
C 1.446 -2.000 0.624
O 0.192 -1.662 -1.323
H -2.576 -3.055 -2.699
H -0.297 -1.032 -1.857
H 0.574 2.045 -1.208
H -0.365 0.755 -1.894
H -1.168 2.415 0.542
H -1.863 2.507 -1.074
H -2.098 1.059 -0.094
H 1.245 2.012 1.080
H 2.197 0.592 1.415
H 0.298 -0.386 2.727
H -0.678 1.028 2.374
H 0.772 1.189 3.367
H 1.945 -1.528 1.463
H 0.749 -2.746 1.008
H 2.187 -2.528 0.022

Changing bonds at start, saddle and product (Å; atoms numbered as listed): C1–H12 1.09, 1.36, 2.59; N2–C3 1.48, 2.18, 4.45; O10–H12 2.87, 1.20, 0.96


CN1N=CSC1Cl → [C-]#[N+]N(C)C(S)Cl

Reactant (Å):
C 0.327 0.393 1.568
N 0.202 -0.303 0.302
N 1.228 -0.063 -0.591
C 0.886 -0.435 -1.767
S -0.743 -1.053 -1.927
C -1.067 -0.386 -0.305
Cl -1.924 1.286 -0.442
H 0.160 1.464 1.452
H 1.325 0.212 1.954
H -0.409 -0.012 2.259
H 1.567 -0.395 -2.601
H -1.775 -0.972 0.265

Transition state (Å), 273 kJ/mol above it:
C -0.060 -0.674 1.455
N 0.203 -0.436 0.042
N 1.374 0.247 -0.183
C 1.683 0.823 -1.196
S -0.438 0.326 -2.445
C -0.876 0.104 -0.752
Cl -1.540 1.645 0.007
H -0.233 0.254 1.999
H 0.791 -1.202 1.871
H -0.942 -1.305 1.526
H 1.243 1.160 -2.191
H -1.694 -0.609 -0.695

Product (Å), at 166 kJ/mol:
C 0.078 -0.674 1.386
N 0.261 -0.431 -0.047
N 1.349 0.341 -0.267
C 2.315 0.967 -0.496
S -0.702 0.153 -2.511
C -0.902 0.069 -0.735
Cl -1.471 1.649 -0.053
H -0.078 0.254 1.934
H 0.962 -1.184 1.754
H -0.786 -1.323 1.501
H 0.188 1.154 -2.487
H -1.700 -0.640 -0.543

Bond lengths, start to saddle to product (Å; atoms in order): C4–S5 1.75, 2.51, 3.72; C4–H11 1.08, 1.14, 2.92; S5–H11 2.49, 1.89, 1.34


C=CN1[C@@H](C)[C@@H]2CC[C@@H]21 → C=C[C@@H]1CC[C@@H]1/N=C/C

Reactant (Å):
C -1.492 1.764 -1.482
C -0.588 1.785 -0.493
N 0.357 0.815 -0.238
C 0.268 -0.568 -0.740
C 1.151 -0.833 -1.939
C 0.775 -1.078 0.625
C -0.350 -1.417 1.624
C -0.399 0.066 2.083
C 0.757 0.405 1.112
H -2.153 2.603 -1.626
H -1.568 0.933 -2.169
H -0.528 2.635 0.179
H -0.767 -0.870 -0.945
H 2.182 -0.569 -1.706
H 0.832 -0.236 -2.793
H 1.112 -1.886 -2.218
H 1.668 -1.696 0.610
H -0.034 -2.094 2.414
H -1.258 -1.809 1.171
H -1.325 0.601 1.880
H -0.134 0.201 3.130
H 1.614 0.944 1.512

Transition state (Å), 191 kJ/mol above it:
C -0.393 1.799 -2.074
C -0.169 1.785 -0.693
N -0.684 0.820 0.037
C 0.049 -0.948 -0.651
C 0.745 -0.700 -1.846
C 0.644 -0.887 0.751
C -0.193 -1.620 1.832
C -0.741 -0.254 2.327
C 0.084 0.463 1.242
H 0.049 2.584 -2.670
H -1.317 1.373 -2.446
H 0.661 2.377 -0.297
H -0.894 -1.473 -0.733
H 1.815 -0.526 -1.777
H 0.340 0.536 -2.191
H 0.438 -1.262 -2.721
H 1.719 -1.060 0.763
H 0.403 -2.151 2.569
H -0.939 -2.302 1.430
H -1.814 -0.107 2.226
H -0.438 -0.004 3.342
H 0.759 1.255 1.572

Product (Å), at -41 kJ/mol:
C -1.480 2.367 -1.832
C -0.516 1.900 -0.793
N -0.702 0.832 -0.134
C 0.743 -1.593 -0.741
C 1.783 -2.219 -1.295
C 0.753 -1.015 0.627
C -0.358 -1.424 1.627
C -0.353 0.023 2.158
C 0.306 0.468 0.834
H -1.896 3.337 -1.559
H -2.284 1.646 -1.943
H 0.373 2.520 -0.619
H -0.183 -1.493 -1.294
H 2.719 -2.329 -0.763
H -0.969 2.493 -2.787
H 1.724 -2.637 -2.289
H 1.733 -1.146 1.088
H -0.128 -2.230 2.322
H -1.284 -1.648 1.100
H -1.308 0.486 2.398
H 0.336 0.146 2.992
H 1.111 1.210 0.893

Changing bonds at start, saddle and product (Å; atoms numbered as listed): N3–C4 1.47, 2.03, 2.89; C5–H15 1.09, 1.35, 5.66; C1–H15 3.33, 1.46, 1.09